Computed barriers for different R in [R]C(C)=O with formic acid (addition) (gas phase, no zero-point energy; relative to separate molecules; lowest routes found; from a machine-learned potential)

R = vinyl: C=CC(C)=O.O=CO → C=CC(C)(O)OC=O

| R | barrier (kcal/mol) | reaction energy (kcal/mol) |
|---|---|---|
| H | 8.2 ± 0.2 | -13.7 ± 0.2 |
| trifluoromethyl | 8.2 ± 0.7 | -11.2 ± 0.7 |
| methyl | 9.0 ± 0.3 | -9.8 ± 0.3 |
| vinyl | 10.1 ± 0.3 | -7.0 ± 0.3 |
| cyano | 11.1 ± 0.6 | -9.6 ± 0.6 |